Lowest calculated barriers found (gas phase, no zero-point energy; products apart; closed-shell steps only; machine-learned potential)

reactant: CC(C)C[C@H](C)[C@H](P)OCCl
product: CC(C)CC(C)C=P.OCCl
barrier: 54.2 ± 0.8 kcal/mol
reaction energy: 13.0 ± 0.8 kcal/mol

reactant: CC(C)C[C@H](C)[C@H](P)OCCl
product: CC(C)CC(C)C=[PH2]OCCl
barrier: 64.4 ± 0.8 kcal/mol
reaction energy: 13.8 ± 0.8 kcal/mol

reactant: CC(C)C[C@H](C)[C@H](P)OCCl
product: CCCC(C)C.P=COCCl
barrier: 86.1 ± 0.8 kcal/mol
reaction energy: 21.3 ± 0.8 kcal/mol

reactant: CC(O)(CF)CNO
product: CC(O)(C=N)CF.O
barrier: 60.9 ± 0.6 kcal/mol
reaction energy: -27.5 ± 0.6 kcal/mol

reactant: CC(O)(CF)CNO
product: C=C(CF)CNO.O
barrier: 73.2 ± 0.6 kcal/mol
reaction energy: 17.1 ± 0.6 kcal/mol

reactant: CC(O)(CF)CNO
product: C/C(=C\NO)CF.O
barrier: 75.8 ± 0.6 kcal/mol
reaction energy: 14.2 ± 0.6 kcal/mol

reactant: CC(O)(CF)CNO
product: C.O=C(CF)CNO
barrier: 86.9 ± 0.6 kcal/mol
reaction energy: 12.7 ± 0.6 kcal/mol

reactant: C=CC(CBr)(OC)SC
product: C/C=C(/CBr)OC.C=S
barrier: 39.3 ± 0.6 kcal/mol
reaction energy: 24.6 ± 0.6 kcal/mol

reactant: C=CC(CBr)(OC)SC
product: C/C=C(/CBr)SC.C=O
barrier: 46.5 ± 0.6 kcal/mol
reaction energy: 9.2 ± 0.6 kcal/mol

reactant: C=CC(CBr)(OC)SC
product: C/C=C(\CBr)OC.C=S
barrier: 48.9 ± 0.6 kcal/mol
reaction energy: 23.2 ± 0.6 kcal/mol

reactant: C=CC(CBr)(OC)SC
product: C/C=C(\CBr)SC.C=O
barrier: 51.5 ± 0.6 kcal/mol
reaction energy: 10.6 ± 0.6 kcal/mol

reactant: C=CC(CBr)(OC)SC
product: C=C/C(=C\Br)OC.CS
barrier: 62.0 ± 2.1 kcal/mol
reaction energy: 20.7 ± 0.6 kcal/mol

reactant: C=C(N)/N=C(/F)N(C)N
product: C/C(N)=N\[C-](F)[N+](C)=N
barrier: 22.0 ± 0.6 kcal/mol
reaction energy: 12.0 ± 0.6 kcal/mol

reactant: C=C(N)/N=C(/F)N(C)N
product: C/N=C(F)/N=C(/N)CN
barrier: 54.8 ± 2.1 kcal/mol
reaction energy: -33.3 ± 0.6 kcal/mol

reactant: CC/C=C(/O)C(O)(Br)PC
product: Br.CC/C=C(/O)C(=O)PC
barrier: 21.8 ± 0.8 kcal/mol
reaction energy: 6.5 ± 0.7 kcal/mol

reactant: CC/C=C(/O)C(O)(Br)PC
product: Br.CC/C=C(O)\C(O)=P/C
barrier: 24.8 ± 0.7 kcal/mol
reaction energy: 14.3 ± 0.7 kcal/mol

reactant: CC/C=C(/O)C(O)(Br)PC
product: Br.C/C=C/C(O)=C(/O)PC
barrier: 30.4 ± 0.8 kcal/mol
reaction energy: 9.4 ± 0.8 kcal/mol

reactant: CC/C=C(/O)C(O)(Br)PC
product: CC/C=C(O)\C(Br)=P\C.O
barrier: 62.1 ± 0.7 kcal/mol
reaction energy: 10.3 ± 0.7 kcal/mol

reactant: CC/C=C(/O)C(O)(Br)PC
product: CCCC(=O)C(O)(Br)PC
barrier: 63.0 ± 0.7 kcal/mol
reaction energy: -16.9 ± 0.7 kcal/mol

reactant: CC/C=C(/O)C(O)(Br)PC
product: CC/C=C(O)\C(Br)=P/C.O
barrier: 64.4 ± 0.7 kcal/mol
reaction energy: 12.4 ± 0.7 kcal/mol

reactant: C[C@H]1N(C)[C@@H]2COP1C2
product: C=CP1CC(NC)CO1
barrier: 64.2 ± 0.6 kcal/mol
reaction energy: 15.7 ± 0.6 kcal/mol

reactant: C[C@H]1N(C)[C@@H]2COP1C2
product: C[C@@H]1P=C[C@@H](CO)N1C
barrier: 77.3 ± 0.6 kcal/mol
reaction energy: 26.0 ± 0.6 kcal/mol

reactant: C[C@H]1N(C)[C@@H]2COP1C2
product: C[C@@H]1PC[C@@H](C=O)N1C
barrier: 101.5 ± 0.6 kcal/mol
reaction energy: 19.6 ± 0.6 kcal/mol

reactant: CCC(OSC)C(=O)O
product: C=S.CCC(O)C(=O)O
barrier: 56.3 ± 0.6 kcal/mol
reaction energy: 8.3 ± 0.6 kcal/mol

reactant: CCC(OSC)C(=O)O
product: CCCOSC.O=C=O
barrier: 78.3 ± 0.6 kcal/mol
reaction energy: -5.3 ± 0.6 kcal/mol

reactant: CC1=CCC=CNS1
product: CC(=S)[C@H]1C[C@H]1C=N
barrier: 21.1 ± 0.6 kcal/mol
reaction energy: 3.4 ± 0.6 kcal/mol

reactant: CC1=CCC=CNS1
product: CC1=CCC(C=N)S1
barrier: 42.5 ± 2.1 kcal/mol
reaction energy: -17.8 ± 0.6 kcal/mol

reactant: CC1=CCC=CNS1
product: CC1=S=NC=CCC1
barrier: 46.9 ± 0.6 kcal/mol
reaction energy: 11.2 ± 0.6 kcal/mol

reactant: CC1=CCC=CNS1
product: C[C@H]1SN=C[C@H]2C[C@H]21
barrier: 61.3 ± 0.6 kcal/mol
reaction energy: -3.5 ± 0.6 kcal/mol